Easiest reactions found, calculated (gas phase, no zero-point energy; relative to separate molecules; products apart, ions in contact; closed-shell steps only)

reactant: C=C(C)C1OCCO1
product: CC1(C)[C@H]2OC[C@@H]1O2
reaction energy: 48 ± 1 kJ/mol
barrier: 303 ± 8 kJ/mol

reactant: C=C(C)C1OCCO1
product: C=C(C)C=O.CC=O
reaction energy: 14 ± 1 kJ/mol
barrier: 348 ± 2 kJ/mol

reactant: C=C(C)C1OCCO1
product: C=COC(O)C(=C)C
reaction energy: 27 ± 1 kJ/mol
barrier: 348 ± 1 kJ/mol

reactant: C=C(C)C1OCCO1
product: CC1(C=O)CCCO1
reaction energy: -65 ± 1 kJ/mol
barrier: 358 ± 2 kJ/mol

reactant: C=NC(C)(N)NBCF
product: C=NC(C)([NH3+])/N=[BH-]\CF
reaction energy: 173 ± 3 kJ/mol
barrier: 206 ± 3 kJ/mol

reactant: C=NC(C)(N)NBCF
product: C=N.CC(N)=NBCF
reaction energy: 77 ± 3 kJ/mol
barrier: 236 ± 3 kJ/mol

reactant: CN[C]C1=C(CN)C1
product: CN=C=C=C(C)CN
reaction energy: -181 ± 2 kJ/mol
barrier: 156 ± 2 kJ/mol

reactant: CN[C]C1=C(CN)C1
product: CNC1NCC2=C1C2
reaction energy: -43 ± 2 kJ/mol
barrier: 158 ± 2 kJ/mol

reactant: CN[C]C1=C(CN)C1
product: CN=C=C1CC1CN
reaction energy: -146 ± 2 kJ/mol
barrier: 192 ± 3 kJ/mol

reactant: CN[C]C1=C(CN)C1
product: CN[C][C@H]1C[C@@]12CN2
reaction energy: -9 ± 2 kJ/mol
barrier: 324 ± 2 kJ/mol

reactant: C=C/C=C1\CO1.F[SiH]1CCC1
product: F[Si]1(C/C=C\C2CO2)CCC1
reaction energy: -164 ± 3 kJ/mol
barrier: 108 ± 3 kJ/mol

reactant: C=C/C=C1\CO1.F[SiH]1CCC1
product: C/C=C\C1([Si]2(F)CCC2)CO1
reaction energy: -153 ± 3 kJ/mol
barrier: 121 ± 3 kJ/mol

reactant: CC1=CS[C@H]2N=CC[C@H]2O1
product: C[C@]1(C=S)O[C@H]2C=N[C@@H]1C2
reaction energy: 62 ± 3 kJ/mol
barrier: 175 ± 3 kJ/mol

reactant: CC1=CS[C@H]2N=CC[C@H]2O1
product: C1=CN=CC1.CC(=O)C=S
reaction energy: 99 ± 3 kJ/mol
barrier: 177 ± 3 kJ/mol

reactant: CC1=CS[C@H]2N=CC[C@H]2O1
product: C/C(=C/S)OC1C=CN=C1
reaction energy: 109 ± 3 kJ/mol
barrier: 206 ± 3 kJ/mol

reactant: CC1=CS[C@H]2N=CC[C@H]2O1
product: C/C(O)=C/SC1C=CC=N1
reaction energy: 11 ± 3 kJ/mol
barrier: 257 ± 3 kJ/mol

reactant: CC1=CS[C@H]2N=CC[C@H]2O1
product: C/C=C/SC1N=CCC1=O
reaction energy: 16 ± 3 kJ/mol
barrier: 343 ± 9 kJ/mol

reactant: CC1=CS[C@H]2N=CC[C@H]2O1
product: C=C=CS[C@H]1N=CC[C@H]1O
reaction energy: 120 ± 3 kJ/mol
barrier: 347 ± 3 kJ/mol

reactant: CN(C)C(O)O
product: CNC.O=CO
reaction energy: 13 ± 2 kJ/mol
barrier: 137 ± 2 kJ/mol

reactant: CN(C)C(O)O
product: CN(C)C=O.O
reaction energy: -23 ± 2 kJ/mol
barrier: 137 ± 2 kJ/mol

reactant: CN(C)C(O)O
product: CN(C)C(=O)O.[H][H]
reaction energy: -3 ± 2 kJ/mol
barrier: 279 ± 2 kJ/mol

reactant: CN(C)C(O)O
product: C=NC.O=CO.[H][H]
reaction energy: 140 ± 2 kJ/mol
barrier: 280 ± 2 kJ/mol

reactant: CN(C)C(O)O
product: [CH2-][NH+](C)C(O)O
reaction energy: 245 ± 2 kJ/mol
barrier: 352 ± 2 kJ/mol

reactant: CN(C)C(O)O
product: C/N=C/O.CO
reaction energy: 67 ± 2 kJ/mol
barrier: 388 ± 2 kJ/mol

reactant: CN(C)C(O)O
product: CC(O)N(C)O
reaction energy: 125 ± 2 kJ/mol
barrier: 479 ± 2 kJ/mol

reactant: CO/C([O-])=N\CC(F)F
product: CO.O=[C-]/N=C/C(F)F
reaction energy: 119 ± 3 kJ/mol
barrier: 135 ± 3 kJ/mol

reactant: CBC1=C(C)NN1
product: C[BH-]1[NH+]=C(C)C1=N
reaction energy: -149 ± 2 kJ/mol
barrier: 109 ± 2 kJ/mol

reactant: CBC1=C(C)NN1
product: C/[BH-]=C1\[NH+]=NC1C
reaction energy: 38 ± 2 kJ/mol
barrier: 170 ± 2 kJ/mol

reactant: CBC1=C(C)NN1
product: CBC1(C)[C]NN1
reaction energy: 173 ± 2 kJ/mol
barrier: 192 ± 2 kJ/mol

reactant: CBC1=C(C)NN1
product: CBC1(C)C=NN1
reaction energy: 21 ± 2 kJ/mol
barrier: 195 ± 2 kJ/mol

reactant: CN1OC(=S)OC1O
product: C/[N+]([O-])=C/O.O=C=S
reaction energy: -28 ± 2 kJ/mol
barrier: 76 ± 2 kJ/mol

reactant: CN1OC(=S)OC1O
product: CNOC(=S)OC=O
reaction energy: 38 ± 2 kJ/mol
barrier: 164 ± 2 kJ/mol

reactant: C/N=C1\NCPN1
product: CNC1=NPCN1
reaction energy: -10 ± 2 kJ/mol
barrier: 194 ± 2 kJ/mol

reactant: C/N=C1\NCPN1
product: C/N=C1\[N-]CP=[NH+]1.[H][H]
reaction energy: 261 ± 9 kJ/mol
barrier: 286 ± 2 kJ/mol

reactant: C/N=C1\NCPN1
product: C/N=C1\[N-]CP[NH2+]1
reaction energy: 157 ± 2 kJ/mol
barrier: 312 ± 2 kJ/mol

reactant: C/N=C1\NCPN1
product: CN=C=NPCN
reaction energy: 79 ± 2 kJ/mol
barrier: 321 ± 2 kJ/mol

reactant: C=C(C)PCC.N#C/C(Br)=C/O
product: CCP[C@]1(C)C[C@H](O)C(Br)=C=N1
reaction energy: 91 ± 4 kJ/mol
barrier: 147 ± 4 kJ/mol

reactant: OC1=NCCC(F)(F)O1
product: O=C1NCCC(F)(F)O1
reaction energy: -52 ± 3 kJ/mol
barrier: 150 ± 3 kJ/mol

reactant: OC1=NCCC(F)(F)O1
product: O=C=NCCC(O)(F)F
reaction energy: -15 ± 3 kJ/mol
barrier: 193 ± 3 kJ/mol

reactant: OC1=NCCC(F)(F)O1
product: F.O=C=NCCC(=O)F
reaction energy: 9 ± 3 kJ/mol
barrier: 222 ± 3 kJ/mol

reactant: OC1=NCCC(F)(F)O1
product: C=C(F)F.C=NC(=O)O
reaction energy: 167 ± 3 kJ/mol
barrier: 250 ± 3 kJ/mol

reactant: OC1=NCCC(F)(F)O1
product: F.OC1=NCC=C(F)O1
reaction energy: 118 ± 3 kJ/mol
barrier: 290 ± 3 kJ/mol

reactant: OC1=NCCC(F)(F)O1
product: OC1=NCC(F)(CF)O1
reaction energy: 50 ± 3 kJ/mol
barrier: 450 ± 3 kJ/mol